Easiest calculated reactions found for CC=C=O, by partner (gas phase, no zero-point energy; relative to the pair in contact; products in contact)

- nitronium → C=CC#[O+].O=[NH+][O-] (barrier 9 ± 9 kJ/mol, reaction energy -154 ± 9 kJ/mol)
- dihydrogen phosphate → C/C=C(\O)OP(=O)([O-])O (barrier 9 ± 3 kJ/mol, reaction energy -67 ± 3 kJ/mol)
- acetate → C/C=C(\[O-])OC(C)=O (barrier 11 ± 1 kJ/mol, reaction energy -9 ± 1 kJ/mol)
- cyanomethanide → CC#C[O-].CC#N (barrier 12 ± 2 kJ/mol, reaction energy -49 ± 2 kJ/mol)
- nitrite → C/C=C(\[O-])ON=O (barrier 16 ± 2 kJ/mol, reaction energy -14 ± 2 kJ/mol)
- ammonium → CCC#[O+].N (barrier 18 ± 2 kJ/mol, reaction energy 3 ± 1 kJ/mol)
- chloride → C/C=C(\[O-])Cl (barrier 19 ± 1 kJ/mol, reaction energy 17 ± 2 kJ/mol)
- acetaldehyde enolate → C=CO.CC#C[O-] (barrier 22 ± 1 kJ/mol, reaction energy 9 ± 1 kJ/mol)
- methaniminium → C=N.CCC#[O+] (barrier 22 ± 2 kJ/mol, reaction energy 8 ± 2 kJ/mol)
- cyanide → C#N.CC#C[O-] (barrier 42 ± 2 kJ/mol, reaction energy 34 ± 2 kJ/mol)
- methoxymethyl cation → C=[O+]CO/C=C\C (barrier 94 ± 1 kJ/mol, reaction energy 1 ± 1 kJ/mol)
- bromide → CC#CO.[Br-] (barrier 189 ± 1 kJ/mol, reaction energy 73 ± 2 kJ/mol)